Calculated reaction energies (gas phase, no zero-point energy; reactants and products apart; closed-shell steps only; from a machine-learned potential, ±4 kJ/mol)

CC(Cl)(Br)BO.CSC(F)NS
- CS[C@](F)(NS)B(O)[C@@](C)(Cl)Br.[H][H]: ΔE 27 kJ/mol